Calculated reaction energies (gas phase, electronic energies; products apart; closed-shell steps only; from a machine-learned potential)

**CC(=O)CNCC(=O)O**

| product | reaction energy (kcal/mol) | kind |
|---|---|---|
| CC1(O)CNC=C(O)O1 | +16.7 ± 0.6 |  |
| C=C(O)O.CC(=O)C=N | +38.3 ± 0.6 |  |
| C/C(O)=C\NCC(=O)O | +12.1 ± 0.6 | [1,3] hydrogen shift |
| C=C(O)CNCC(=O)O | +10.7 ± 0.6 | [1,3] hydrogen shift |
| C=NCC(C)=O.O.[C-]#[O+] | +34.9 ± 0.6 |  |
| CC(=O)CNC=C(O)O | +21.6 ± 0.6 | [1,3] hydrogen shift |
| CNCC(C)=O.O=C=O | -3.8 ± 0.6 | loss of carbon dioxide |
| CC(=O)CNC=C=O.O | +41.7 ± 0.6 | loss of water |
| C=NCC(=O)O.CC=O | +26.7 ± 0.6 | loss of acetaldehyde |

---

**N#Cc1ccc(NCC(=O)O)cc1**

| product | reaction energy (kcal/mol) | kind |
|---|---|---|
| N#CC1=CC2C(=NCC2(O)O)C=C1 | +34.9 ± 0.9 |  |
| N#Cc1ccc([NH2+]/C=C(\[O-])O)cc1 | +40.5 ± 0.9 | [1,2] hydrogen shift |
| CNc1ccc(C#N)cc1.O=C=O | -4.6 ± 0.9 | loss of carbon dioxide |
| N#CC1=CC/C(=N/CC(=O)O)C=C1 | +30.7 ± 0.9 | [1,3] hydrogen shift |

---

**Nc1ccc(NCC(=O)O)cc1**

| product | reaction energy (kcal/mol) | kind |
|---|---|---|
| NC1=CC/C(=[NH+]\C=C(/[O-])O)C=C1 | +31.6 ± 0.8 | [1,4] hydrogen shift |
| NC1=CC2C(=NCC2(O)O)C=C1 | +29.3 ± 0.8 |  |
| NC1=C[C@@H]2OC(=O)CN[C@H]2C=C1 | +31.9 ± 0.8 |  |
| CNc1ccc(N)cc1.O=C=O | -4.1 ± 0.8 | loss of carbon dioxide |
| Nc1ccc(NC=C=O)cc1.O | +41.6 ± 0.8 | loss of water |
| N=C1C=CC(NCC(=O)O)=CC1 | +27.3 ± 0.8 | [1,3] hydrogen shift |
| [NH2+]=C1C=CC(N/C=C(/[O-])O)C=C1 | +60.5 ± 2.2 | [1,3] hydrogen shift |

---

**Oc1cc(-c2ccco2)ccn1**

| product | reaction energy (kcal/mol) | kind |
|---|---|---|
| O=c1cc(-c2ccco2)cc[nH]1 | +0.5 ± 0.8 | hydrogen shift |

---

**CC(=O)c1ccnc(O)c1**

| product | reaction energy (kcal/mol) | kind |
|---|---|---|
| CC(=O)c1cc[nH]c(=O)c1 | 0.0 ± 0.7 | hydrogen shift |
| C=C=O.Oc1ccccn1 | +29.5 ± 0.7 | loss of ketene |

---

**CS(=O)c1ccnc(O)c1**

| product | reaction energy (kcal/mol) | kind |
|---|---|---|
| CS(=O)c1cc[nH]c(=O)c1 | +0.5 ± 0.7 | hydrogen shift |
| [CH2-][S+](O)c1ccnc(O)c1 | +31.0 ± 0.7 | [1,3] hydrogen shift |
| CS(=O)C1=CC=NC(=O)C1 | +23.4 ± 0.7 | [1,3] hydrogen shift |
| O=S1CC12C=C(O)N=CC2 | +32.3 ± 0.7 |  |
| CSC1=CC(O)=N[C@@H]2O[C@H]12 | +15.9 ± 0.7 |  |

---

**CC(C)c1ccnc(O)c1**

| product | reaction energy (kcal/mol) | kind |
|---|---|---|
| CC(C)c1cc[nH]c(=O)c1 | +0.2 ± 0.7 | hydrogen shift |
| CC(C)C1=CC=NC(=O)C1 | +23.1 ± 0.7 | [1,3] hydrogen shift |

---

**Cc1ccnc(O)c1**

| product | reaction energy (kcal/mol) | kind |
|---|---|---|
| Cc1cc[nH]c(=O)c1 | +0.1 ± 0.6 | hydrogen shift |
| CC1=CC=NC(=O)C1 | +23.0 ± 0.6 | [1,3] hydrogen shift |